Loss of isocyanic acid, calculated (gas phase, electronic energies; products apart; closed-shell steps only; ±0.6 kcal/mol)

(reaction energy; kcal/mol)
N#CC(CB(O)O)C(N)=O | N=C=CCB(O)O.N=C=O | +48
N#CC(CN)CC(N)=O | CC(C#N)CN.N=C=O | +16
CC(C#N)C(N)=O | CC=C=N.N=C=O | +42
CO[C@@H](C)[C@@H](C)C(N)=O | CCC(C)OC.N=C=O | +18
C=CSCC(N)=O | C=CSC.N=C=O | +17
CC(C#N)C(N)=O | CCC#N.N=C=O | +15